Lowest calculated barriers found (electronic energies, gas phase; reactants and products apart; closed-shell steps only; machine-learned potential)

reaction, barrier, reaction energy (kcal/mol)
N/C=C(\Cl)C#CC(=O)NS>>NC1SNC(=O)C=C=C1Cl,35.4 ± 0.7,-0.7 ± 0.7
CS/C(O)=C(\C)C(C)S>>CC(=C=O)C(C)S.CS,46.1 ± 0.6,+17.9 ± 0.6
CS/C(O)=C(\C)C(C)S>>CSC(=O)/C(C)=C(/C)S.[H][H],57.7 ± 0.6,+12.6 ± 0.6
CS/C(O)=C(\C)C(C)S>>C=C/C(C)=C(\O)SC.S,62.8 ± 2.1,+18.6 ± 0.6
CS/C(O)=C(\C)C(C)S>>C.CSC(=O)/C(C)=C\S,64.6 ± 0.6,-2.4 ± 0.6
C/C(C=S)=C\N.NC#CC(=O)S>>C/C(C=N)=C/S.N=C=CC(=O)S,16.2 ± 0.8,-8.3 ± 0.8
CC1(C)CCOCOC1>>C=CC(C)(C)COCO,72.1 ± 0.4,+10.4 ± 0.4
CC1(C)CCOCOC1>>C=O.CC1(C)CCOC1,76.0 ± 0.4,+18.5 ± 0.4
CC1(C)CCOCOC1>>CCC(C)(C)COC=O,102.3 ± 0.5,-16.4 ± 0.4
CC1(C)CCOCOC1>>CC(C)(C)CCOC=O,102.7 ± 0.4,-16.3 ± 0.4
C=C/C(Cl)=C1\NCC1[SiH3]>>C/C=C(/Cl)C1=NCC1[SiH3],29.0 ± 0.6,-2.4 ± 0.6
C=C/C(Cl)=C1\NCC1[SiH3]>>C/C=C(/Cl)[C@]12NC[C@H]1[SiH2]2,57.2 ± 0.7,+19.2 ± 0.6
C=C/C(Cl)=C1\NCC1[SiH3]>>C/C=C(/Cl)[C@]12N[C@H]1[C@@H]2[SiH3],89.3 ± 0.6,+30.6 ± 0.6
CCC(C)(P)[SiH2]N>>CCC(C)=P.N[SiH3],64.1 ± 0.5,+28.3 ± 0.5
CCC(C)(P)[SiH2]N>>C=C(CC)[SiH2]N.P,66.4 ± 0.5,+24.4 ± 0.5
CCC(C)(P)[SiH2]N>>CC[C@H](C)[Si@H](N)P,73.4 ± 0.5,-11.6 ± 0.5
CCC(C)(P)[SiH2]N>>CC.CC(=P)[SiH2]N,81.6 ± 2.1,+17.9 ± 0.5
CCC(C)(P)[SiH2]N>>C.CCC(=P)[SiH2]N,84.7 ± 2.1,+16.4 ± 0.5
CCC(C)(P)[SiH2]N>>CCC(C)P.N=[SiH2],88.5 ± 0.5,+52.0 ± 0.5
FC1=[NH+]/C(=C(/F)[S-])O1>>O=C(F)[NH+]=C=C(F)[S-],10.1 ± 0.7,-26.5 ± 0.7
C/C=C(/[SiH3])C(CN)OC>>C=O.CC/C([SiH3])=C/CN,50.2 ± 0.7,+14.8 ± 0.6
COC1OCC(C)=C=C1C>>C=O.CC1=COCC(C)=C1,46.2 ± 0.5,-26.8 ± 0.4
CCC[C@]1(C)C[C@H]1N>>CCC[C@]1(C)[CH-][C@H]1[NH3+],74.0 ± 0.6,+71.8 ± 0.6
CCC[C@]1(C)C[C@H]1N>>CCCC(C)(C)C=N,84.9 ± 0.6,-11.9 ± 0.6
C/C(=C/C1CCN1)ON>>C=C/C=C(/C)ON.C=N,60.8 ± 2.1,+10.5 ± 0.6
N/C=N/OCO>>C=O.N/C=[NH+]/[O-],28.5 ± 0.4,+38.3 ± 0.5
N/C=N/OCO>>C=O.N/C=N/O,50.8 ± 0.4,+18.6 ± 0.4
N/C=N/OCO>>N=CNOCO,52.5 ± 0.4,+6.7 ± 0.4
N/C=N/OCO>>C=O.NCN=O,62.9 ± 0.5,+38.9 ± 0.4